[1,3] hydrogen shift, calculated barrier and reaction energy (gas phase, electronic energies; closed-shell steps only; from a machine-learned potential)

barrier, reaction energy in eV
CC/C(C)=N/CON>>C/C=C(\C)NCON  2.81 ± 0.02  0.15 ± 0.02
CC/C=[O+]/C>>C=[O+]CCC  2.23 ± 0.01  0.54 ± 0.01
CCSC(C)S/C=C/O>>CCSC(C)SCC=O  2.48 ± 0.03  -0.33 ± 0.03
COC1=C(N)CCC(C)(O)C1>>COC1=C([NH3+])[CH-]CC(C)(O)C1  3.34 ± 0.03  2.75 ± 0.03
O/C=N/C([SiH3])C#CF>>O=CNC([SiH3])C#CF  1.60 ± 0.02  -0.42 ± 0.02
C=C=C(N)C#N>>C=CC(=N)C#N  2.36 ± 0.02  -0.78 ± 0.02
O=CC/C(=C\OCF)CBr>>O/C=C/C(=C\OCF)CBr  2.86 ± 0.03  0.22 ± 0.03
BPC1(C)NCOC1=O>>[BH2-]=PC1(C)[NH2+]COC1=O  1.46 ± 0.03  0.82 ± 0.03
NC1=C(Cl)CCCN1>>[NH-]C1=C(Cl)CCC[NH2+]1  2.37 ± 0.02  1.78 ± 0.03
C/N=C(C)\N=C\PC>>C=C(/N=C/PC)NC  2.87 ± 0.03  0.18 ± 0.02
C=C(O)N(C)C=O>>CC(=O)N(C)C=O  2.12 ± 0.02  -0.80 ± 0.02
CN(C)C1COCCO1>>C[NH+](C)C1[CH-]OCCO1  3.09 ± 0.03  2.94 ± 0.03
CC(=O)/[NH+]=C/C[SiH3]>>C=C(O)/[NH+]=C/C[SiH3]  3.28 ± 0.02  0.47 ± 0.02
BN/C(C)=N\N>>BNC(=C)NN  2.83 ± 0.02  0.46 ± 0.02
CCCC/C=C(\O)CC>>CCCCCC(=O)CC  2.73 ± 0.02  -0.45 ± 0.02